Calculated barriers (gas phase, electronic energies; relative to separate molecules; closed-shell steps only)

Start: Cc1ccc(C(CCl)N=O)cc1
- C=C(N=O)c1ccc(C)cc1.Cl: activation energy 61.7 ± 0.8 kcal/mol

---

Start: C=CCC(=O)Cl.CNC=N
- C=CCC(O)(Cl)N(C)C=N: activation energy 39.1 ± 0.7 kcal/mol
- C/N=C\NCCCC(=O)Cl: activation energy 46.0 ± 0.7 kcal/mol
- C/N=C\NC(C)CC(=O)Cl: activation energy 48.1 ± 0.7 kcal/mol
- CN(C=N)CCCC(=O)Cl: activation energy 54.9 ± 0.7 kcal/mol

---

Start: O=C(O)CBCc1cccs1
- [O-]/C(O)=C\BCC1=[S+]CC=C1: activation energy 54.5 ± 0.8 kcal/mol
- OC(O)=CBCc1cccs1: activation energy 54.7 ± 0.8 kcal/mol
- O.O=C=CBCc1cccs1: activation energy 62.6 ± 0.8 kcal/mol
- CBCc1cccs1.O=C=O: activation energy 72.6 ± 0.8 kcal/mol
- O=C(O)C[B-]12CC13C=CC[S+]23: activation energy 77.0 ± 0.8 kcal/mol

---

Start: C#CC(CC)C(=O)SC
- C=C.C=C=CC(=O)SC: activation energy 56.3 ± 0.7 kcal/mol
- C#CC(CC)C(=S)OC: activation energy 65.0 ± 0.6 kcal/mol
- CCc1ccoc1SC: activation energy 66.4 ± 0.6 kcal/mol
- C#C/C(CC)=C(/O)SC: activation energy 67.0 ± 0.6 kcal/mol
- CCC1=C=COC1SC: activation energy 73.7 ± 0.6 kcal/mol
- CCC1(SC)C=C=CO1: activation energy 83.1 ± 0.6 kcal/mol
- CC=C=CCC.O=C=S: activation energy 89.3 ± 2.1 kcal/mol
- C#CC(C=O)CC.C=S: activation energy 122.8 ± 0.7 kcal/mol